Retro-[2+2] cycloaddition, calculated (gas phase, electronic energies; products apart; closed-shell steps only; from a machine-learned potential)

(barrier, reaction energy; kcal/mol)
- CC1CCO1 → C=C.CC=O: 64.6 ± 0.2, 6.2 ± 0.2
- c1coc(C2CCO2)c1 → C=Cc1ccco1.C=O: 50.3 ± 2.0, 7.4 ± 0.4
- CP(C)C1CCO1 → C=CP(C)C.C=O: 56.2 ± 0.5, 10.6 ± 0.5
- c1ccc(OC2CCO2)cc1 → C=COc1ccccc1.C=O: 56.9 ± 0.4, 17.7 ± 0.4
- CO[C@@H]1N[C@@H](N=O)O1 → COC=N.O=CN=O: 34.7 ± 0.6, -0.1 ± 2.1
- COC(=O)C1CCO1 → C=CC(=O)OC.C=O: 57.4 ± 2.0, 7.0 ± 0.3
- FCC1CCO1 → C=CCF.C=O: 65.7 ± 2.0, 12.5 ± 0.4
- C1COC1 → C=C.C=O: 64.4 ± 2.0, 9.3 ± 0.2
- C#CCC1CCO1 → C#CCC=C.C=O: 65.7 ± 2.0, 12.8 ± 0.3